Isomers by computed energy, kJ/mol (gas phase, electronic energies; best shapes found; ±2 kJ/mol)

isomer,energy
CCC(=O)C(=N)NO,0
CCC1(O)ONC1=N,71
CCC1=C(NO)NO1,302